Easiest reactions found, calculated (gas phase, no zero-point energy; products apart; machine-learned potential, ±3 kJ/mol)

C=CC(N=C=O)C(F)(F)F
- N#COC/C=C/C(F)(F)F: barrier 199 kJ/mol   reaction energy 109 kJ/mol
- O=C1CCC(C(F)(F)F)=N1: barrier 279 kJ/mol   reaction energy -30 kJ/mol
- O=C1C=CC(C(F)(F)F)N1: barrier 318 kJ/mol   reaction energy -70 kJ/mol
- C=CC(N=C=O)=C(F)F.F: barrier 319 kJ/mol   reaction energy 107 kJ/mol
- O=C1CC(C(F)(F)F)C=N1: barrier 320 kJ/mol   reaction energy -41 kJ/mol
- C=C=CC(F)(F)F.N#CO: barrier 328 kJ/mol   reaction energy 217 kJ/mol
- OC1=NC(C(F)(F)F)C=C1: barrier 334 kJ/mol   reaction energy -28 kJ/mol
- O=C1[C@@H]2CN1[C@H]2C(F)(F)F: barrier 340 kJ/mol   reaction energy 238 kJ/mol
- O=C1CC=C(C(F)(F)F)N1: barrier 361 kJ/mol   reaction energy -58 kJ/mol
- C=C/C(=N\[C]O)C(F)(F)F: barrier 393 kJ/mol   reaction energy 224 kJ/mol